Calculated reaction energies (gas phase, electronic energies; products apart; closed-shell steps only; machine-learned potential, ±3 kJ/mol)

# C[C@]1(F)SC[C@@]12CO2
  CC1(F)SC=C1CO   ΔE = -18 kJ/mol

# CC1=C(F)C=N[SiH2]C1C
  C[C@H]1C(F)=CN=[SiH][C@H]1C   ΔE = 107 kJ/mol  ([1,5] hydrogen shift)
  C[C@H]1[SiH]=NC=C(F)[C@@H]1C   ΔE = 100 kJ/mol  ([1,5] hydrogen shift)
  CC1=C(C)C(F)=CN[SiH2]1   ΔE = -23 kJ/mol  ([1,5] hydrogen shift)
  CC1=C(F)[CH-][NH+]=[SiH]C1C   ΔE = 103 kJ/mol  ([1,2] hydrogen shift)
  CC1=CC[SiH2]NC=C1F   ΔE = -16 kJ/mol
  C=C1C(F)=CN[SiH2]C1C   ΔE = -5 kJ/mol  ([1,5] hydrogen shift)
  C[C@H]1[SiH2]N=C[C@@]2(F)C[C@@H]12   ΔE = 47 kJ/mol

# C[C@](S)(OC=O)[C@@H](N)S
  CC(=S)C(N)S.O=CO   ΔE = 38 kJ/mol  (loss of formic acid)
  C[C@]1(S)O[C@@H](O)N[C@H]1S   ΔE = 11 kJ/mol
  C[C@]1(S)O[C@@H](O)S[C@@H]1N   ΔE = -1 kJ/mol
  CC(S)(C=N)OC=O.S   ΔE = 78 kJ/mol  (loss of hydrogen sulfide)